Calculated reaction energies (electronic energies, gas phase; products apart; machine-learned potential, ±3 kJ/mol)

{
 "reactant": "CC1C/C(=C/C(O)=C=O)N1",
 "reactions_kj_mol": [
  {
   "product": "CC1CC2=CC(O)=C([O-])[NH+]21",
   "reaction_energy": 8,
   "type": "ring closure (ring of 5)"
  },
  {
   "product": "CC1CC(/C=C(/O)C=O)=N1",
   "reaction_energy": -88,
   "type": "[1,5] hydrogen shift"
  },
  {
   "product": "CC1CC(C=C=C=O)=N1.O",
   "reaction_energy": 58,
   "type": "loss of water"
  }
 ]
}